Computed reactions and their energies (gas phase, electronic energies; reactants and products apart; closed-shell steps only; ±0.8 kcal/mol)

Reactions of C=CNNON.CC1=CC(O)S1
* CC1=CC(OCCNNON)S1, ΔE = -11.4 kcal/mol
Reactions of COC=N.Nc1ccccc1
* CO[C@H](N)[C@H]1C=CC=CC1=N, ΔE = +15.2 kcal/mol
* CO[C@H](N)[C@@H]1C=CC=CC1=N, ΔE = +15.8 kcal/mol
* CO.N=CNc1ccccc1, ΔE = +1.7 kcal/mol
* CO[C@H]1N[C@@H]2C=C[C@H]1C(N)=C2, ΔE = +22.5 kcal/mol
* CO[C@H]1N[C@@H]2C=C[C@@]1(N)C=C2, ΔE = +28.5 kcal/mol
* CO/C=N/C1C=C(N)C=CC1, ΔE = +15.3 kcal/mol
* CO/C=N/C1CC=CC=C1N, ΔE = +12.6 kcal/mol
* CO/C=N\C1C=CC(N)=CC1, ΔE = +21.0 kcal/mol
Reactions of CC(=O)OC=N.[SiH4]
* CC=O.O=CN[SiH3], ΔE = -23.0 kcal/mol
* CC(O[SiH3])OC=N, ΔE = -30.6 kcal/mol
* CC=O.N=CO[SiH3], ΔE = -19.6 kcal/mol
* CC(=O)OCN[SiH3], ΔE = -35.6 kcal/mol
* CC(=O)O/C=N\[SiH3].[H][H], ΔE = -5.1 kcal/mol
* CC(=O)O[CH-][NH2+][SiH3], ΔE = +35.2 kcal/mol